[1,3] hydrogen shift, calculated reaction energy (gas phase, no zero-point energy; closed-shell steps only)

(reaction energy; kcal/mol)
C[SiH](C)C(F)=C=O | C[Si](C)=C(F)C=O | +10.7 ± 0.5
NC(=O)/C(=C\Br)C1CC1 | N=C(O)/C(=C\Br)C1CC1 | +11.5 ± 0.6
C=C(C(N)=O)C1CC1 | C=C(C(=N)O)C1CC1 | +12.9 ± 0.6
CNC1=CCCC(C)N1 | C[NH2+]C1=CCCC(C)[N-]1 | +41.1 ± 0.6
N=C(CCl)O/C=C/O | N=C(CCl)OCC=O | -11.7 ± 0.6
NC1=CCC=CN1 | [NH-]C1=CCC=C[NH2+]1 | +46.9 ± 0.5
C=C(N)C[SiH](C)CF | CC(=N)C[SiH](C)CF | -4.3 ± 0.6
C/C(N)=N/SCSC(C)C | C=C(N)NSCSC(C)C | +13.0 ± 0.7
CS(=O)(=O)/C=C(\c1ccncc1)C1CC1 | C=S(=O)(O)/C=C(\c1ccncc1)C1CC1 | +47.1 ± 1.1
C/C(N)=C(\O)C(C)(N)F | CC(=N)[C@@H](O)[C@@](C)(N)F | -3.3 ± 0.6
C=C(C(C)=O)C1CC1 | C=C(O)C(=C)C1CC1 | +10.4 ± 0.3
N/C=C/C=C/CN | N=CC/C=C/CN | +3.5 ± 0.5
CC(=O)N/C=C/C1CC1 | C=C(O)N/C=C/C1CC1 | +26.5 ± 0.6
C#CC(=C)CC(C)=O | C#CC(=C)CC(=C)O | +11.3 ± 0.3
O=C(F)C1CCNO1 | O/C(F)=C1\CCNO1 | +24.7 ± 0.6